Lowest calculated barriers found (electronic energies, gas phase; relative to the pair in contact; products in contact; ±0.7 kcal/mol)

Clc1ccc(CBr)cc1.[OH3+]

| product | barrier (kcal/mol) | reaction energy (kcal/mol) |
|---|---|---|
| ClC1=CCC(CBr)=C[CH+]1.O | 7.1 | 2.9 |